Calculated reactions (gas phase, no zero-point energy; relative to separate molecules; from a machine-learned potential, ±3 kJ/mol)

reaction, barrier (kJ/mol)
C[C@@H]1C[C@@H]2N1CP2F >> C=NC(C)C/C=P/F  123
C[C@@H]1C[C@@H]2N1CP2F >> C=PF.CC1CC=N1  210
CNCC(C)=O.FC1=C(Cl)S1 >> CC(=O)C[NH+](C)/C(F)=C(\[S-])Cl  58
CNCC(C)=O.FC1=C(Cl)S1 >> CNCC(=O)CC(Cl)C(F)=S  74
CNCC(C)=O.FC1=C(Cl)S1 >> CN/C=C(\C)O[C@@]1(Cl)S[C@@H]1F  111
CC(Br)N(C)O.O=C1OON1O >> CC(Br)[NH+](C)O.[O-]C12OON1O2  75